Computed reactions and barriers (gas phase, no zero-point energy; ±0.6 kcal/mol)

reactant: C[C:1]1(O)N[C:2]1=C=O
product: C/[C:1](O)=[NH+]/[C:2]#C[O-]
bonds: broken C1–C2
reaction energy: -11.3 kcal/mol
barrier: 27.7 kcal/mol

reactant: C[C:1]1([OH:2])C(=C=O)[NH:3]1
product: C[C:1](C(=C=O)[NH2:3])=[O:2]
bonds: broken C1–N3, O2–H4; formed N3–H4
reaction energy: -39.8 kcal/mol
barrier: 32.3 kcal/mol

reactant: O=C=[C:3]1N[C:2]1(O)[CH3:1]
product: O=C=[CH:3]N[C:2](O)=[CH2:1]
bonds: broken C1–H4, C2–C3; formed C3–H4
reaction energy: -16.9 kcal/mol
barrier: 51.2 kcal/mol

reactant: C[C@H]1C(N)=C[C@@H:2]([OH:3])[O:1]1
product: CC(/C(N)=C\[CH:2]=[O:3])[OH:1]
bonds: broken O1–C2, O3–H4; formed O1–H4
reaction energy: -0.5 kcal/mol
barrier: 45.2 kcal/mol

reactant: C[C@H]1C(N)=C[C@@H:2](O)[O:1]1
product: CC(C(=[NH2+])/C=[CH:2]/O)[O-:1]
bonds: broken O1–C2
reaction energy: +45.4 kcal/mol
barrier: 49.2 kcal/mol

reactant: C[C@@H]1[O:1][C@H:2]([OH:3])[CH:4]=[C:5]1N
product: C[C@@H]1[O:1][C@:5]1(N)[CH2:4][CH:2]=[O:3]
bonds: broken O1–C2, O3–H6; formed O1–C5, C4–H6
reaction energy: +16.9 kcal/mol
barrier: 62.4 kcal/mol

reactant: NC1=C[C@@H](O)[O:3][C@H:2]1[CH3:1]
product: N/C(=C/C(O)[OH:3])[CH:2]=[CH2:1]
bonds: broken C1–H4, C2–O3; formed O3–H4
reaction energy: +11.3 kcal/mol
barrier: 70.5 kcal/mol

reactant: C[C@@H]1O[C@H]([OH:1])[CH:2]=[C:3]1N
product: C[C@@H]1O[C@@H]2[O:1][C@@H:2]2[C@H:3]1N
bonds: broken O1–H4; formed O1–C2, C3–H4
reaction energy: +19.9 kcal/mol
barrier: 81.4 kcal/mol